Computed reactant, transition state and product (electronic energies, gas phase; ±0.6 kcal/mol)

C=C=C(C)CC(=C)SN → C=C1CC(C)(SN)C1=C

20
reactant, positions in Å
C 1.471 -2.753 -0.433
C 0.595 -1.781 -0.412
C -0.272 -0.798 -0.406
C -1.565 -0.871 0.357
C -0.019 0.460 -1.211
C 0.100 1.710 -0.376
C -0.704 2.765 -0.544
S 1.474 1.866 0.743
N 1.210 0.743 1.986
H 2.275 -2.800 0.291
H 1.420 -3.535 -1.179
H -2.408 -0.879 -0.337
H -1.616 -1.763 0.973
H -1.681 0.009 0.992
H -0.849 0.593 -1.912
H 0.896 0.332 -1.789
H -1.482 2.753 -1.299
H -0.582 3.661 0.047
H 1.185 -0.206 1.644
H 0.370 0.950 2.508

20
transition state, 57 kcal/mol above the reactant
C 1.545 -2.579 -0.066
C 0.590 -1.727 -0.325
C -0.369 -0.889 -0.687
C -1.702 -0.927 -0.181
C 0.058 0.351 -1.525
C 0.156 1.446 -0.524
C -1.091 1.767 0.103
S 1.706 1.723 0.238
N 1.526 1.284 1.873
H 2.121 -2.509 0.849
H 1.788 -3.375 -0.756
H -2.519 -0.680 -0.848
H -1.929 -1.546 0.673
H -1.529 0.686 0.404
H -0.726 0.542 -2.262
H 0.999 0.151 -2.029
H -1.868 2.079 -0.596
H -1.048 2.421 0.969
H 1.193 0.331 1.958
H 0.916 1.909 2.379

20
product, -11 kcal/mol relative to the reactant
C -0.065 -1.420 1.309
C -0.162 -0.705 0.187
C -0.560 -0.983 -1.208
C -0.752 -2.090 -1.922
C -0.634 0.505 -1.520
C -0.019 0.777 -0.109
C -0.723 1.754 0.803
S 1.732 1.195 -0.390
N 2.503 0.874 1.070
H 0.167 -0.950 2.254
H -0.246 -2.486 1.309
H -1.042 -2.041 -2.962
H -0.616 -3.067 -1.481
H -1.766 1.462 0.940
H -1.655 0.879 -1.599
H -0.052 0.856 -2.372
H -0.685 2.761 0.391
H -0.253 1.770 1.788
H 2.447 -0.102 1.330
H 2.201 1.468 1.828

Changing bonds at start, saddle and product (Å; atoms numbered as listed): C4-H14 1.09, 1.72, 4.67; C2-C6 3.53, 3.21, 1.52; C7-H14 3.30, 1.21, 1.09


C=[N+]([O-])[O-].COCC#N → C[O-].N#CCC[N+](=O)[O-] (substitution at carbon)

16
reactant, positions in Å
C -2.311 0.342 -1.056
N -3.442 0.483 -1.251
C -0.877 0.161 -0.800
O -0.214 0.146 -2.047
C 1.184 -0.031 -1.846
H -0.512 0.971 -0.162
H -0.715 -0.771 -0.249
H 1.595 0.775 -1.236
H 1.387 -0.962 -1.316
H 1.633 -0.038 -2.836
C -0.193 -0.122 2.623
N 0.766 -0.186 1.712
O 1.084 -1.312 1.181
O 1.355 0.883 1.312
H -0.412 0.843 3.041
H -0.646 -1.047 2.928

16
transition state, 38 kcal/mol above the reactant
C -1.973 0.259 -0.219
N -3.123 0.402 -0.215
C -0.548 0.077 -0.140
O -0.452 0.183 -2.051
C 0.896 0.063 -2.321
H 0.097 0.940 -0.085
H -0.133 -0.917 -0.204
H 1.505 0.877 -1.883
H 1.335 -0.881 -1.944
H 1.073 0.084 -3.404
C -0.562 -0.051 1.861
N 0.806 -0.240 2.078
O 1.264 -1.397 2.021
O 1.539 0.764 2.163
H -0.905 0.904 2.231
H -1.138 -0.929 2.112

16
product, 15 kcal/mol relative to the reactant
C -1.955 0.254 -0.080
N -3.104 0.402 -0.102
C -0.549 0.053 0.250
O -0.617 0.212 -2.348
C 0.715 0.096 -2.530
H 0.032 0.887 -0.134
H -0.189 -0.841 -0.251
H 1.329 0.918 -2.064
H 1.171 -0.842 -2.103
H 1.044 0.089 -3.595
C -0.447 -0.061 1.777
N 0.975 -0.268 2.165
O 1.382 -1.421 2.231
O 1.657 0.726 2.371
H -0.767 0.853 2.265
H -0.994 -0.921 2.148

Changing bonds at start, saddle and product (Å; atoms numbered as listed): C3-O4 1.41, 1.92, 2.60; C3-C11 3.50, 2.01, 1.53


C[C@@H](CN)[C@H](S)C(=O)Cl → C[C@H]1CN[C@](O)(Cl)[C@H]1S

19
reactant, positions in Å
C -0.936 0.222 1.879
C 0.030 0.227 0.702
C 0.567 -1.169 0.439
N 1.499 -1.144 -0.683
C -0.638 0.842 -0.543
S -2.069 -0.089 -1.162
C 0.308 1.168 -1.685
O 0.214 0.888 -2.827
Cl 1.634 2.265 -1.146
H -1.281 1.230 2.109
H -0.447 -0.176 2.767
H -1.806 -0.398 1.664
H 0.871 0.877 0.952
H 0.999 -1.555 1.369
H -0.266 -1.823 0.175
H 1.718 -2.077 -1.000
H 2.370 -0.703 -0.420
H -1.042 1.812 -0.240
H -1.377 -0.839 -2.026

19
transition state, 33 kcal/mol above the reactant
C -1.122 0.024 1.966
C -0.048 0.220 0.914
C 0.649 -1.077 0.495
N 1.385 -0.696 -0.730
C -0.509 0.808 -0.428
S -2.019 -0.007 -1.033
C 0.689 0.506 -1.366
O 0.518 0.013 -2.578
Cl 1.835 1.945 -1.272
H -1.603 0.970 2.210
H -0.691 -0.380 2.882
H -1.889 -0.668 1.616
H 0.714 0.903 1.299
H 1.329 -1.463 1.249
H -0.085 -1.838 0.243
H 1.076 -0.990 -1.909
H 2.366 -0.506 -0.567
H -0.677 1.878 -0.366
H -1.574 -0.082 -2.296

19
product, -1 kcal/mol relative to the reactant
C -1.218 0.073 1.909
C -0.063 0.277 0.948
C 0.824 -0.968 0.766
N 1.281 -0.913 -0.625
C -0.420 0.671 -0.490
S -1.842 -0.284 -1.103
C 0.867 0.290 -1.240
O 0.788 0.183 -2.617
Cl 2.053 1.675 -0.984
H -1.827 0.973 1.986
H -0.839 -0.164 2.903
H -1.864 -0.746 1.592
H 0.566 1.087 1.321
H 1.658 -0.961 1.470
H 0.249 -1.881 0.926
H 0.415 -0.691 -2.778
H 2.254 -1.123 -0.778
H -0.636 1.729 -0.595
H -1.900 0.330 -2.289

Bond lengths, start to saddle to product (Å; atoms in order): N4-H16 1.01, 1.25, 2.33; N4-C7 2.79, 1.53, 1.41; O8-H16 3.79, 1.33, 0.96